Computed reactions and their energies (gas phase, no zero-point energy; reactants and products apart; closed-shell steps only; from a machine-learned potential, ±0.5 kcal/mol)

Reactant: CS(=O)CF.NN
Product: CS(=O)CNN.F
Reaction energy: -11.8 kcal/mol

* * *

Reactant: CCCF.O=CO
Product: CCCOC(O)F
Reaction energy: -2.8 kcal/mol

Reactant: CCCF.O=CO
Product: CC(CF)C(O)O
Reaction energy: -3.0 kcal/mol

Reactant: CCCF.O=CO
Product: OC(O)CCCF
Reaction energy: -0.8 kcal/mol

Reactant: CCCF.O=CO
Product: CCC(F)C(O)O
Reaction energy: -2.1 kcal/mol

* * *

Reactant: CS.FCCl
Product: CSCCl.F
Reaction energy: -11.7 kcal/mol

Reactant: CS.FCCl
Product: C=S.CF.Cl
Reaction energy: 21.2 kcal/mol

Reactant: CS.FCCl
Product: Cl.FCCS
Reaction energy: -8.0 kcal/mol